Computed reactant, transition state and product (gas phase, no zero-point energy; machine-learned potential, ±0.03 eV)

CC/C(C)=C(\N)C(O)C=O → CC[C@@H](C)[C@]1(N)O[C@H]1C=O

Reactant (Å):
C -1.4 -2.3 -0.6
C -1.5 -1.1 0.4
C -0.6 0.0 0.0
C -1.4 1.2 -0.6
C 0.7 -0.0 0.2
N 1.3 -1.1 0.9
C 1.7 1.0 -0.2
O 1.5 1.7 -1.4
C 1.8 2.1 0.9
O 2.4 1.9 2.0
H -2.0 -3.1 -0.3
H -0.4 -2.7 -0.6
H -1.7 -2.0 -1.6
H -2.5 -0.8 0.5
H -1.2 -1.5 1.4
H -0.7 2.0 -0.9
H -1.9 0.9 -1.5
H -2.1 1.5 0.0
H 2.1 -0.8 1.4
H 0.7 -1.6 1.5
H 2.7 0.6 -0.2
H 1.2 1.1 -2.0
H 1.1 3.0 0.8

Transition state (Å), 1.84 eV above it:
C -0.9 -2.4 -0.9
C -1.5 -1.2 -0.2
C -0.6 0.1 -0.3
C -1.4 1.4 0.0
C 0.7 0.0 0.4
N 1.1 -0.8 1.3
C 1.6 1.0 -0.3
O 1.1 1.4 -1.5
C 1.9 2.1 0.6
O 2.5 2.0 1.7
H -1.5 -3.2 -0.8
H 0.1 -2.6 -0.5
H -0.8 -2.1 -2.0
H -2.5 -0.9 -0.6
H -1.7 -1.4 0.9
H -0.8 2.2 -0.0
H -2.2 1.5 -0.7
H -1.8 1.3 1.0
H 2.0 -0.8 1.5
H 0.4 -1.4 1.8
H 2.6 0.4 -0.4
H -0.0 0.5 -1.3
H 1.5 3.1 0.3

Product (Å), at 0.20 eV:
C 0.0 -2.1 -0.8
C -1.2 -1.3 -0.4
C -0.9 0.2 -0.5
C -2.2 1.0 -0.1
C 0.3 0.7 0.3
N 0.3 0.4 1.7
C 1.6 0.9 -0.4
O 0.8 2.0 -0.1
C 2.9 0.7 0.4
O 3.1 1.2 1.5
H -0.2 -3.2 -0.8
H 0.9 -1.9 -0.1
H 0.4 -1.9 -1.8
H -2.0 -1.5 -1.0
H -1.4 -1.5 0.7
H -2.0 2.1 -0.1
H -3.0 0.8 -0.7
H -2.4 0.8 1.0
H 1.1 0.8 2.2
H -0.6 0.7 2.1
H 1.7 0.6 -1.4
H -0.7 0.5 -1.5
H 3.6 0.0 -0.1

Changing bonds at start, saddle and product (Å; atoms numbered as listed): O8–H22 0.96, 1.40, 2.57; C3–H22 2.90, 1.31, 1.09; C5–O8 2.48, 2.33, 1.44